Isomers, calculated energies in kcal/mol (gas phase, electronic energies; best shapes found; ±0.5 kcal/mol)

isomer,energy
C#C/C=C/CC=C,0
C#C/C=C/C1CC1,5
C=C=CC=C1CC1,13
C=C=C[C@@H]1[C@H]2C[C@@H]12,23

isomer,energy
C[C@H]1CO[C@@]2(C[C@H](O)CO2)O1,0
CO[C@@]1(CC=O)OC[C@H](C)O1,11
CO/C(=C/C=O)OCC(C)O,22
C=CCOC(O)(CC=O)OC,24

isomer,energy
F[C@]12COC[C@H]1CCO2,0
C/C=C/COCC(=O)F,11
C=C[C@@H]1COC[C@@]1(O)F,11

isomer,energy
C[Si](C)(F)C=C=O,0
C[SiH](C)C(F)=C=O,76
C[Si](C)=C(F)C=O,87
C[SiH](C)OC#CF,93
C[Si]1(C)C(=O)C1F,96